Lowest calculated barriers found (gas phase, electronic energies; reactants and products apart)

reaction, barrier, reaction energy (kcal/mol)
COP1CC=C=C(F)O1>>C=CC#CF.COP=O,25.1 ± 0.6,12.1 ± 0.6
COP1CC=C=C(F)O1>>COP1CC=C1C(=O)F,33.8 ± 0.6,-28.4 ± 0.6
COP1CC=C=C(F)O1>>C#CC(=O)F.C=POC,38.1 ± 0.7,21.5 ± 0.6
COP1CC=C=C(F)O1>>COP1OC(F)=C2CC21,67.1 ± 2.1,3.5 ± 0.6
C=C(OC)C(CO)SC>>C=O.CO/C(C)=C\SC,42.9 ± 0.6,22.6 ± 0.6
C=C(OC)C(CO)SC>>C=S.CO/C(C)=C\CO,44.7 ± 0.6,29.8 ± 0.6
C=C(OC)C(CO)SC>>CO[C@]1(C)OC[C@H]1SC,58.7 ± 0.6,4.1 ± 0.6
C=C(OC)C(CO)SC>>C#CC(CO)SC.CO,85.2 ± 0.6,34.8 ± 0.6
C=C(OC)C(CO)SC>>CO[C@H]1COC[C@H]1SC,89.3 ± 0.6,-0.2 ± 0.6
C=C(OC)C(CO)SC>>C=C(CSC)OC.C=O,97.2 ± 0.6,20.2 ± 0.6
CC(=S)N=S.CC=C=NCN>>C/C(S)=N/SCC=C=NCN,22.1 ± 2.1,-40.8 ± 2.1
C=C(N)P(C)C.O[C@H]1C2=C[C@@]21Cl>>CP(C)[C@]1(N)C[C@]12C=C(Cl)[C@H]2O,3.4 ± 0.8,-57.3 ± 0.8